Calculated reaction energies (electronic energies, gas phase; relative to separate molecules; from a machine-learned potential, ±0.7 kcal/mol)

C#N.CC(=O)CCC(=O)Cl

| product | reaction energy (kcal/mol) | kind |
|---|---|---|
| C=C(CCC(=O)Cl)OC=N | 5.8 | addition |


C#N.CC(=O)OCC(=O)Cl

| product | reaction energy (kcal/mol) | kind |
|---|---|---|
| CC(=O)O/C=C(\Cl)OC=N | 13.7 | addition |
| C=C(OC=N)OCC(=O)Cl | 24.0 | addition |
| C=NO/C(Cl)=C/OC(C)=O | 50.5 | addition |


C#N.CC(=O)Cl

| product | reaction energy (kcal/mol) | kind |
|---|---|---|
| CC(=O)/N=C\Cl | -6.1 |  |
| C=C(Cl)OC=N | 14.8 | addition |